Loss of ethylene: 12 computed examples (electronic energies, gas phase; products apart; closed-shell steps only; from a machine-learned potential, ±3 kJ/mol)

reaction energy in kJ/mol
- CCC(=N)N(CC)OC → C=C.CC/C(N)=N\OC: 67
- CCSC(=O)SNC → C=C.CNSC(O)=S: 130
- CCN/C(=C\O)CC → C=C.CCC(=N)CO: 70
- CCC(C)=C=C(Br)CN → C=C.CC#CC(Br)CN: 111
- CCC/C(=C\NC)NC → C=C.C=C(CNC)NC: 95
- C=C(Cl)/C(CC)=N\SC → C=C.CSN=C=C(C)Cl: 165
- CCOC1(C)COC=N1 → C=C.CC1(O)COC=N1: 71
- CCN/C(=C\O)CC → C=C.CC/C(N)=C/O: 81
- CCC(F)(C#N)C(C)C → C=C.CC(C)C(F)=C=N: 255
- CCC[C@](C)(OC)[C@@H](O)Cl → C=C.COC(C)(C)C(O)Cl: 103
- C=CC(N)(P)/C(F)=C/CCC → C=C.CCC/C=C(\F)C(=N)P: 81
- C=C1CN(C)[C@H](CC)[C@H]1C → C=C.C=C1CN(C)CC1C: 118